[2,3] sigmatropic shift: 6 computed examples (electronic energies, gas phase; closed-shell steps only)

(barrier, reaction energy; kcal/mol)
- C=CC(O/C=C\C1CCC1)[N+](=O)[O-] → O=NOC/C=C\O/C=C\C1CCC1: 37.6 ± 0.9, 0.1 ± 0.9
- C=CC(=O)C#N → [C-]#[N+]CC=C=O: 70.7 ± 2.0, 22.1 ± 0.4
- C#CC(C)(Cl)C#N → [C-]#[N+]C=C=C(C)Cl: 90.2 ± 0.5, 14.4 ± 0.5
- C=CC(O/C=C/C#CC)[N+](=O)[O-] → CC#C/C=C/O/C=C\CON=O: 37.0 ± 0.8, 0.6 ± 0.8
- C=CC(O/C=C\C#N)[N+](=O)[O-] → N#C/C=C\O/C=C/CON=O: 35.9 ± 0.8, 0.2 ± 0.8
- C=CC(O/C=C/CF)[N+](=O)[O-] → O=NOC/C=C\O/C=C/CF: 39.3 ± 0.8, 1.0 ± 0.8